Lowest calculated barriers found (gas phase, no zero-point energy; products apart; ±3 kJ/mol)

product, barrier, reaction energy (kJ/mol)

Reactions of C=C=C(CC)SC(C)C
CC#CCC.CC(C)=S	177	70
C=CC.C=CC(=S)CC	191	37  (loss of propene)
C=C.CC#CSC(C)C	249	108  (loss of ethylene)

Reactions of CC(ON)C(=S)C(C)(C)O
C/C=C(\S)C(C)(C)O.N=O	160	116

Reactions of C=NC(C)(CN)OCC
C/N=C(\C)CN.CC=O	182	23  (loss of acetaldehyde)
C=N.CCO/C(C)=N\C	202	65
C=NC(=C)CN.CCO	287	84  (loss of ethanol)
C=C.C=NC(C)(O)CN	292	67  (loss of ethylene)
C=N/C(C)=C\N.CCO	308	66  (loss of ethanol)
C=N.C=NC(C)OCC	430	102